Isomers by computed energy, kJ/mol (electronic energies, gas phase; best shapes found; from a machine-learned potential, ±2 kJ/mol)

isomer,energy
O=C1OCN(O)C1S,0
O=C1ON(CO)C1S,44
OC1=C(S)N(O)CO1,76
O=C=C(S)N(O)CO,122